Calculated reactions, lowest barriers found (gas phase, electronic energies; products apart; closed-shell steps only; ±1.8 kJ/mol)

Start: CCC(C)OCCO
1. C=CCC.OCCO; barrier 293 kJ/mol, energy change +82 kJ/mol
2. C/C=C\C.OCCO; barrier 298 kJ/mol, energy change +76 kJ/mol
3. C=CO.CCC(C)O; barrier 320 kJ/mol, energy change +55 kJ/mol
4. C=COC(C)CC.O; barrier 322 kJ/mol, energy change +39 kJ/mol
5. C=O.CCC(C)OC; barrier 436 kJ/mol, energy change +95 kJ/mol

Start: CC[C@@]1(C)NS[C@H](C)O1
1. C.CCC1=NSC(C)O1; barrier 386 kJ/mol, energy change +23 kJ/mol
2. CC.CC1=NSC(C)O1; barrier 398 kJ/mol, energy change +30 kJ/mol

Start: O[C@H]1C[C@@H](Cl)C1
1. Cl.OC1C=CC1; barrier 250 kJ/mol, energy change +103 kJ/mol
2. ClC1C=CC1.O; barrier 304 kJ/mol, energy change +78 kJ/mol
3. CC(Cl)/C=C/O; barrier 326 kJ/mol, energy change -25 kJ/mol
4. CC(Cl)CC=O; barrier 327 kJ/mol, energy change -59 kJ/mol
5. C=C(Cl)CCO; barrier 328 kJ/mol, energy change -10 kJ/mol